Calculated reactions, lowest barriers found (gas phase, no zero-point energy; relative to separate molecules; products apart, ions in contact; closed-shell steps only)

From C[C@@H](O)[C@@H](S)N(C)C
- C[C@@H](O)[C@@H]([S-])[NH+](C)C: energy change 12.9 ± 0.6 kcal/mol   barrier 31.6 ± 0.6 kcal/mol

From Br/C=C\C1C=C1.NC(=S)C1=CS1
- N/C([S-])=C1\C2C(Br)C(C3C=C3)[S+]12: energy change -16.0 ± 0.9 kcal/mol   barrier 12.9 ± 0.8 kcal/mol

From N#CCC/C=C(\[O-])CC=O
- O=CCC1(O)[CH-]CC=C=N1: energy change 71.2 ± 0.7 kcal/mol   barrier 71.9 ± 0.7 kcal/mol

From CC1(C)COCOC1(F)S
- CC1(C)COCOC1=S.F: energy change 9.1 ± 0.7 kcal/mol   barrier 36.3 ± 0.7 kcal/mol
- CC(C)(COCO)C(F)=S: energy change 10.2 ± 0.7 kcal/mol   barrier 44.0 ± 0.7 kcal/mol
- F.[CH]OCC(C)(C)C(=O)S: energy change 66.3 ± 0.8 kcal/mol   barrier 54.1 ± 0.8 kcal/mol
- C=[O+]CC(C)(C)C(=O)F.[SH-]: energy change 67.5 ± 2.1 kcal/mol   barrier 77.0 ± 2.1 kcal/mol
- CC(C)COCOC(F)=S: energy change 8.7 ± 0.7 kcal/mol   barrier 78.2 ± 0.7 kcal/mol
- C[C@](F)(S)[C@]1(C)COCO1: energy change 5.4 ± 0.7 kcal/mol   barrier 105.2 ± 0.7 kcal/mol

From CC#CN1CO1.NC1=C[C@@H]2O[C@H]12
- CC(=C=NCO)[C@H]1C(=N)[C@H]2O[C@@H]12: energy change -101.5 ± 0.8 kcal/mol   barrier 1.5 ± 0.9 kcal/mol

From C[C@@]1(S)O[C@@H]1Cl.NC1=CCP1F
- C[C@@]1(S[C@@]2(N)CCP2F)O[C@@H]1Cl: energy change -18.5 ± 0.8 kcal/mol   barrier 21.2 ± 0.8 kcal/mol

From CN(C)[C@@H]1NC(=O)[C@@H]1CF
- C=C1C(=O)NC1N(C)C.F: energy change 12.6 ± 0.7 kcal/mol   barrier 65.1 ± 0.7 kcal/mol
- CN(C)C(=N)C(C=O)CF: energy change 3.6 ± 0.7 kcal/mol   barrier 81.4 ± 0.8 kcal/mol
- CN(C)C(CCF)N=C=O: energy change -8.6 ± 0.7 kcal/mol   barrier 103.2 ± 0.7 kcal/mol

From C=C(C)[C@@H]1NC(=O)[C@H]1Cl
- C=C(C)/C=C/Cl.N=C=O: energy change 5.7 ± 0.6 kcal/mol   barrier 48.7 ± 0.6 kcal/mol
- CC1=CN/C(=C\Cl)OC1: energy change 9.7 ± 0.6 kcal/mol   barrier 59.9 ± 0.6 kcal/mol
- C=C(C)C=N.O=C=CCl: energy change 39.4 ± 0.7 kcal/mol   barrier 60.8 ± 0.6 kcal/mol
- C=C(C)[C@@H]1N=C(O)[C@H]1Cl: energy change 14.7 ± 0.6 kcal/mol   barrier 64.0 ± 0.6 kcal/mol
- C=C(C)[C@H]1[C@H](Cl)N1C=O: energy change 20.6 ± 0.6 kcal/mol   barrier 97.6 ± 2.1 kcal/mol

From CN1C(C)(C)[C@@H]2BC[C@@]1(F)B2
- CC(C)=[N+](C)C1(F)BC=[BH-]C1: energy change 10.7 ± 0.8 kcal/mol   barrier 27.6 ± 0.8 kcal/mol
- C[NH+]1C2(F)[BH-]=CC1(C)CBC2: energy change 0.5 ± 0.8 kcal/mol   barrier 55.2 ± 0.8 kcal/mol

From O=C1N[C@@H](CCO)[C@@H]1[C@H]1CO1
- N=C=O.OCC/C=C/C1CO1: energy change 10.9 ± 0.8 kcal/mol   barrier 53.7 ± 0.8 kcal/mol
- CC(=O)[C@@H]1C(=O)N[C@H]1CCO: energy change -29.9 ± 0.8 kcal/mol   barrier 63.3 ± 2.1 kcal/mol
- O=CC[C@@H]1C(=O)N[C@H]1CCO: energy change -21.0 ± 0.8 kcal/mol   barrier 63.6 ± 2.1 kcal/mol
- N=CCCO.O=C=CC1CO1: energy change 35.2 ± 0.8 kcal/mol   barrier 67.2 ± 0.8 kcal/mol
- O=C=N[C@@H](CCO)C[C@H]1CO1: energy change -5.2 ± 0.8 kcal/mol   barrier 99.5 ± 0.8 kcal/mol

From C/C=C\SNC.OC(=S)C1CN1
- CNSC[C@@H](C)SC(=O)[C@H]1CN1: energy change -28.0 ± 0.8 kcal/mol   barrier 29.9 ± 0.8 kcal/mol

From CCN(O)N(C)C
- O.[CH2-]/[N+](C)=N\CC: energy change -7.0 ± 0.5 kcal/mol   barrier 37.8 ± 0.6 kcal/mol
- CCN=O.CNC: energy change 10.3 ± 0.5 kcal/mol   barrier 42.1 ± 0.5 kcal/mol